Computed reactions and their energies (gas phase, no zero-point energy; closed-shell steps only; machine-learned potential, ±0.6 kcal/mol)

Reactant: CC(=C=O)B1CNC=N1
Product: CC(=C=O)B1CN=CN1
Reaction energy: -8.3 kcal/mol

Reactant: CC(=C=O)B1CNC=N1
Product: C/N=C\N=[B-]=C(C)C#[O+]
Reaction energy: 23.2 kcal/mol

Reactant: CC(=C=O)B1CNC=N1
Product: C=C1B2CNCN2C1=O
Reaction energy: 25.4 kcal/mol